Isomers by computed energy, kJ/mol (gas phase, electronic energies; best shapes found; from a machine-learned potential)

isomer,energy
CC(=O)NCC(=O)C(=O)CCN,0
CC(=O)NCC(=O)/C(O)=C/CN,14 ± 4
CC1=NCC(O)(C(=O)CCN)O1,31 ± 4
CC(=O)N1CC(=O)C1(O)CCN,74 ± 4
C=C1NCC(O)(C(=O)CCN)O1,84 ± 4

isomer,energy
C[C@H]1[C@@H]2B[C@H]12,0
B=C/C=C/C,47 ± 2
BC1C=C1C,98 ± 1

isomer,energy
CC(C)=C(F)S[SiH2]Br,0
CC(C[SiH2]Br)C(F)=S,35 ± 2
C/C(C[SiH2]Br)=C(\F)S,62 ± 2

isomer,energy
CC(=O)C(=O)CBr,0
C=C(O)C(=O)CBr,19 ± 2
CC(=O)/C(O)=C\Br,24 ± 2
CC(=O)C1(Br)CO1,102 ± 2
CC1(O)O/C1=C/Br,150 ± 2

isomer,energy
CBOC(Cl)CCC(C)=O,0
C[BH2-]/[O+]=C(\Cl)CCC(C)=O,176 ± 3
C[BH2-]/[O+]=C(\Cl)C/C=C(/C)O,219 ± 3
C[BH2-][OH+]/C(Cl)=C\CC(C)=O,228 ± 3

isomer,energy
O=C=NC1(Cl)CCCC1,0
O=C(Cl)N=C1CCCC1,23 ± 3
OC1=N[C@]2(Cl)CC[C@H]1C2,28 ± 3
O=C1CCCCC(Cl)=N1,33 ± 3
C=CCC/C(Cl)=N\C=O,135 ± 3